Isomers, calculated energies in eV (gas phase, electronic energies; best shapes found; ±0.03 eV)

CC[C@@H]1[C@@H](F)CCN1C < CC/C(=N\C)C(F)CC < CC/C(=C\F)N(C)CC < [CH2-]/[N+](C)=C(/CC)C(C)F < C/C=C(\[CH-]F)[NH+](C)CC
0.00, 0.25, 0.82, 1.92, 3.21

CC1(C=O)CCOC1=S < O[C@@H]1C[C@]12CCOC2=S < CC(C=O)(C=S)CC=O
0.00, 0.72, 0.76

COC(F)(Cl)C(=O)CN < COC(F)(Cl)COC=N < CO[C@@](F)(Cl)[C@@H](O)C=N < CO[C@@](F)(Cl)[C@H]1O[C@H]1N
0.00, 0.07, 0.11, 0.71

CC(=N)C(O)=C=S < CC1=C(O)C(=S)N1 < C=C1NC(S)=C1O < CC1=C(O)C(S)=N1
0.00, 0.38, 0.98, 1.65

C/C=N/C(C)N(C)C(O)=S < C/C=N/C(CC(=O)S)NC < C/C=N/C(CC(O)=S)NC < C=NC(O)(S)C/C=N/CC < C/C=N/[C@@H]1C[C@@](O)(S)N1C
0.00, 0.45, 0.56, 1.14, 1.15

O=C=NP/C=C(/S)CF < O=C1NP/C1=C(/S)CF < OC12N[PH]1=C2C(=S)CF < OC1=C(C(=S)CF)PN1
0.00, 0.12, 0.59, 0.62